Computed reactions and their energies (electronic energies, gas phase; products apart; ±0.6 kcal/mol)

**CC(C[SiH3])(CCF)ON**

| product | reaction energy (kcal/mol) | kind |
|---|---|---|
| C=C(C)CCF.NO[SiH3] | -2.0 |  |
| CC1(CCF)C[SiH2]NO1.[H][H] | +3.3 | loss of hydrogen |
| CCC(C)(C[SiH2]F)ON | -54.6 |  |

**C/C(N)=C(\C)C(C)N/C=C/Cl**

| product | reaction energy (kcal/mol) | kind |
|---|---|---|
| C=C/C(C)=C(/C)N.N=CCCl | +14.5 |  |
| C.CC(=C=N)C(C)N/C=C/Cl | +26.3 | loss of methane |